Calculated reaction energies (electronic energies, gas phase; relative to separate molecules; closed-shell steps only; ±4 kJ/mol)

**CC(C)(C)/C=C\O.c1c[nH]cn1**

| product | reaction energy (kJ/mol) |
|---|---|
| CC(C)(C)CC(O)c1cnc[nH]1 | -106 |
| CC(C)(C)C(CO)c1ncc[nH]1 | -114 |